Loss of ethane: 10 computed examples (gas phase, no zero-point energy; products apart; closed-shell steps only; from a machine-learned potential)

(barrier, reaction energy; kcal/mol)
C/C=N/C(P)(S)CC | C/C=N/C(P)=S.CC | 73.9 ± 0.6 | +13.2 ± 0.6
C=C(C)C(S)(S)CC | C=C(C)C(=S)S.CC | 78.7 ± 0.6 | +9.6 ± 0.6
CCC(S)Cl | CC.S=CCl | 83.6 ± 0.3 | +22.1 ± 0.3
CCCOC(O)(CC)CCl | CC.CCCOC(=O)CCl | 85.0 ± 0.7 | +0.7 ± 0.7
CCC(Cl)C=O | CC.O=C=CCl | 85.5 ± 0.4 | +31.1 ± 0.4
CC[C@H](O)[C@@](N)([SiH3])S | CC.NC([SiH3])(S)C=O | 87.9 ± 0.6 | +14.2 ± 0.6
CC[C@H](O)[Si@H](C)F | CC.C[SiH](F)C=O | 90.5 ± 0.5 | +18.8 ± 0.5
B/C(=N\C)C(O)(C#N)CC | B/C(=N\C)C(=O)C#N.CC | 100.5 ± 0.7 | +22.0 ± 0.7
CCC(NC)OCC(C)C | C/N=C/OCC(C)C.CC | 103.6 ± 0.7 | +8.6 ± 0.7
CCC(NC)SC | C/N=C/SC.CC | 104.8 ± 0.5 | +12.4 ± 0.5